Reactions found by calculation (gas phase, no zero-point energy; products apart; machine-learned potential, ±3 kJ/mol)

reactant: C[C:1]#C[O:2][C@@:3]1(CBr)[C@@H:4](F)[Si@@H:5]1C
product: C[C:1](=C=[O:2])[SiH:5](C)/[C:3](CBr)=[CH:4]\F
bonds: broken O2–C3, C4–Si5; formed C1–Si5
barrier: 104 kJ/mol
reaction energy: -319 kJ/mol

reactant: C[Si@H]1[C@H](F)[C@@:3]1([O:2]C#[C:1]C)[CH2:4]Br
product: C[CH:1]=C=[O:2].C[Si@H]1[C@H](F)/[C:3]1=[CH:4]/Br
bonds: broken O2–C3, C4–H5; formed C1–H5
barrier: 149 kJ/mol
reaction energy: -51 kJ/mol

reactant: C[Si@H]1[C@H](F)[C@@:3]1([O:2]C#[C:1]C)[CH2:4]Br
product: C[CH:1]=C=[O:2].C[Si@H]1[C@H](F)/[C:3]1=[CH:4]\Br
bonds: broken O2–C3, C4–H5; formed C1–H5
barrier: 150 kJ/mol
reaction energy: -52 kJ/mol

reactant: C[C:1]#CO[C@@]1(CBr)[C@@H](F)[Si@@H:2]1C
product: C[C@@H:1]1[C]O[C@@]2(CBr)[C@@H](F)[Si@:2]21C
bonds: broken Si2–H3; formed C1–Si2, C1–H3
barrier: 159 kJ/mol
reaction energy: -9 kJ/mol

reactant: C[C:1]#C[O:2][C@@:3]1(CBr)[C@@H](F)[Si@@H:4]1C
product: C[CH:1]=C=[O:2].C[Si:4]1=[C:3](CBr)C1F
bonds: broken O2–C3, Si4–H5; formed C1–H5
barrier: 171 kJ/mol
reaction energy: +37 kJ/mol

reactant: CC#CO[C@@:1]1(CBr)[C@@H:2]([F:3])[Si@@H:4]1C
product: CC#CO/[C:1](CBr)=[CH:2]\[SiH:4](C)[F:3]
bonds: broken C1–Si4, C2–F3; formed F3–Si4
barrier: 194 kJ/mol
reaction energy: -326 kJ/mol